Isomers by computed energy, kJ/mol (gas phase, no zero-point energy; best shapes found; ±2 kJ/mol)

| isomer | energy |
|---|---|
| C=N[C@]1(Cl)OC[C@H](O)O1 | 0 |
| CN1O[C@H]2CO[C@]1(Cl)O2 | 156 |
| CN(O)C1(Cl)O[C]CO1 | 330 |

---

| isomer | energy |
|---|---|
| C/C=C/N=C\N=C=S | 0 |
| C[C@H]1SC2=NC=N[C@@H]21 | 44 |
| C[C@H]1[C@@H]2C(=S)N=CN12 | 48 |
| C[C@@H]1N=CN=C2S[C@H]21 | 86 |